Easiest reactions found, calculated (gas phase, no zero-point energy; reactants and products apart; closed-shell steps only; ±0.6 kcal/mol)

Reactant: COC(=O)CC(=O)F
Product: COC(=O)C=C=O.F
Barrier: 58.7 kcal/mol
Reaction energy: 23.9 kcal/mol

Reactant: COC(=O)CC(=O)F
Product: CO/C(O)=C/C(=O)F
Barrier: 62.5 kcal/mol
Reaction energy: 7.6 kcal/mol

Reactant: COC(=O)CC(=O)F
Product: CO.O=C=CC(=O)F
Barrier: 67.3 kcal/mol
Reaction energy: 34.5 kcal/mol

Reactant: COC(=O)CC(=O)F
Product: COC(=O)/C=C(/O)F
Barrier: 71.5 kcal/mol
Reaction energy: 19.4 kcal/mol

Reactant: COC(=O)CC(=O)F
Product: COC(=O)/C=C(\O)F
Barrier: 72.4 kcal/mol
Reaction energy: 7.4 kcal/mol

Reactant: COC(=O)CC(=O)F
Product: O=C1CC(O)(F)CO1
Barrier: 88.1 kcal/mol
Reaction energy: 1.4 kcal/mol

Reactant: COC(=O)CC(=O)F
Product: C=O.O=C(F)C[C]O
Barrier: 108.9 kcal/mol
Reaction energy: 85.2 kcal/mol

Reactant: O=C(F)CC(F)(F)F.OO
Product: F.O=C(CC(F)(F)F)OO
Barrier: 36.3 kcal/mol
Reaction energy: -9.8 kcal/mol

Reactant: C[Si](C)(C)CC(=O)F
Product: C=C=O.C[Si](C)(C)F
Barrier: 36.6 kcal/mol
Reaction energy: -2.5 kcal/mol

Reactant: C[Si](C)(C)CC(=O)F
Product: C=C(F)O[Si](C)(C)C
Barrier: 41.2 kcal/mol
Reaction energy: 0.8 kcal/mol

Reactant: C[Si](C)(C)CC(=O)F
Product: C[Si](C)(C)C=C=O.F
Barrier: 53.3 kcal/mol
Reaction energy: 25.2 kcal/mol

Reactant: C[Si](C)(C)CC(=O)F
Product: C[Si](C)(C)/C=C(\O)F
Barrier: 72.6 kcal/mol
Reaction energy: 23.3 kcal/mol

Reactant: N.O=C(F)CCc1ccccc1
Product: F.NC(=O)CCc1ccccc1
Barrier: 26.0 kcal/mol
Reaction energy: -6.7 kcal/mol

Reactant: N.O=C(F)CCc1ccccc1
Product: NC(O)(F)CCc1ccccc1
Barrier: 35.3 kcal/mol
Reaction energy: -4.1 kcal/mol

Reactant: N.O=C(F)CCc1ccccc1
Product: N.O/C(F)=C\Cc1ccccc1
Barrier: 43.3 kcal/mol
Reaction energy: 23.6 kcal/mol

Reactant: N.O=C(F)CCc1ccccc1
Product: NC1C=CC=C(CCC(=O)F)C1
Barrier: 70.3 kcal/mol
Reaction energy: 19.5 kcal/mol

Reactant: N.O=C(F)CCc1ccccc1
Product: NC1CC=CC=C1CCC(=O)F
Barrier: 70.4 kcal/mol
Reaction energy: 18.6 kcal/mol